Lowest calculated barriers found (electronic energies, gas phase; reactants and products apart; closed-shell steps only; from a machine-learned potential)

C=CC(F)C=O.COn1cnc(Br)c1

| product | barrier (kcal/mol) | reaction energy (kcal/mol) | kind |
|---|---|---|---|
| CON1C=N[C@@H](Br)[C@@H]1C/C=C(/F)C=O | 41.6 ± 1.1 | -14.7 ± 1.0 | addition |

C1=CCC=C1.C=CCC[Si](C)(C)Cl

| product | barrier (kcal/mol) | reaction energy (kcal/mol) | kind |
|---|---|---|---|
| C[Si](C)(Cl)C/C=C/CC1C=CCC1 | 34.6 ± 0.9 | -22.2 ± 0.9 | addition |

C=P.COC(=O)C[Si](C)(C)Cl

| product | barrier (kcal/mol) | reaction energy (kcal/mol) | kind |
|---|---|---|---|
| CO/C(=C/[Si](C)(C)Cl)OPC | 27.5 ± 0.8 | -11.4 ± 0.8 | addition |
| COPCC(=O)C[Si](C)(C)Cl | 40.7 ± 0.8 | -22.9 ± 0.8 |  |
| CO/C(=C/[Si](C)(C)Cl)OCP | 41.1 ± 0.8 | 11.0 ± 0.8 | addition |
| C=POC(C[Si](C)(C)Cl)OC | 43.8 ± 0.8 | -8.7 ± 0.8 | addition |
| COC(O)(C=P)C[Si](C)(C)Cl | 74.7 ± 0.8 | 2.6 ± 0.8 | addition |

FC1=C(Cl)ON1Cl

| product | barrier (kcal/mol) | reaction energy (kcal/mol) | kind |
|---|---|---|---|
| O=C(Cl)/C(F)=N/Cl | 7.5 ± 0.5 | -76.6 ± 0.5 | ring opening |
| FC1=NOC1(Cl)Cl | 30.8 ± 2.1 | -37.0 ± 0.5 | [1,3] shift of a group |

O=CC(Cl)C(=O)Cl

| product | barrier (kcal/mol) | reaction energy (kcal/mol) | kind |
|---|---|---|---|
| O=C1O[C@@H](Cl)[C@H]1Cl | 47.3 ± 0.5 | 1.9 ± 0.5 |  |
| O=CO/C(Cl)=C/Cl | 49.7 ± 0.5 | 9.1 ± 0.5 | [1,3] shift of a group |
| Cl.O=C=C(Cl)C=O | 50.4 ± 0.5 | 22.1 ± 0.5 | loss of hydrogen chloride |
| O=C=CCl.O=CCl | 51.0 ± 0.5 | 28.9 ± 0.5 |  |
| O=C(Cl)O/C=C/Cl | 56.8 ± 0.5 | 3.4 ± 0.5 | [1,3] shift of a group |
| O=C(Cl)/C(Cl)=C\O | 61.0 ± 0.5 | -4.6 ± 0.5 | [1,3] hydrogen shift |
| O=C/C(Cl)=C(\O)Cl | 63.7 ± 0.5 | 1.8 ± 0.5 | [1,3] hydrogen shift |

CCON1CC=C1SOCl

| product | barrier (kcal/mol) | reaction energy (kcal/mol) | kind |
|---|---|---|---|
| CCON1CC(Cl)C1=S=O | 6.1 ± 2.1 | -46.5 ± 0.7 | [1,4] shift of a group |
| CCON1CC=C1S(=O)Cl | 10.4 ± 2.1 | -37.6 ± 0.7 | [1,2] shift of a group |
| C=C/C(=N/OCC)SOCl | 16.4 ± 0.7 | -22.5 ± 0.7 | ring opening |
| CCO[S+](OCl)[C-]1C2CN12 | 42.3 ± 0.7 | 24.9 ± 0.8 |  |
| CCO.ClOSC1=CC=N1 | 54.0 ± 2.1 | 13.5 ± 0.7 | loss of ethanol |

CC(C=O)ONO

| product | barrier (kcal/mol) | reaction energy (kcal/mol) | kind |
|---|---|---|---|
| C/C=C\O.O=NO | 34.2 ± 0.5 | -0.5 ± 0.5 |  |
| C[C@@H]1ONO[C@@H]1O | 35.4 ± 0.5 | -7.9 ± 0.5 |  |
| CC(O)C=O.N=O | 45.1 ± 0.5 | -3.8 ± 0.5 |  |
| C/C(=C/O)ONO | 53.4 ± 0.5 | 2.6 ± 0.5 |  |
| CC(=O)C=O.NO | 59.0 ± 0.5 | -21.5 ± 0.5 |  |
| C/C(=C\O)ONO | 77.5 ± 0.5 | 7.0 ± 0.5 | [1,3] hydrogen shift |

CN(C)C.C[Si](C)(Cl)CCC#N

| product | barrier (kcal/mol) | reaction energy (kcal/mol) | kind |
|---|---|---|---|
| CN(C)CC(=N)CC[Si](C)(C)Cl | 73.5 ± 0.9 | -8.8 ± 0.8 | addition |
| CN(C)CCCC#N.C[SiH](C)Cl | 100.3 ± 2.2 | 7.4 ± 0.8 |  |

C=CC=C.C[Si](C)(Cl)CBr

| product | barrier (kcal/mol) | reaction energy (kcal/mol) | kind |
|---|---|---|---|
| C/C=C\CC(Br)[Si](C)(C)Cl | 47.7 ± 2.1 | -22.4 ± 0.7 | addition |
| C=CC(Cl)C[Si](C)(C)CBr | 50.7 ± 0.7 | 11.5 ± 0.7 |  |
| C/C=C\CC[Si](C)(Cl)CBr | 55.4 ± 2.1 | -18.3 ± 0.7 | addition |
| C=CCCC[Si](C)(Cl)CBr | 87.3 ± 0.8 | -15.8 ± 0.7 | addition |

CCOC=C=NSO

| product | barrier (kcal/mol) | reaction energy (kcal/mol) | kind |
|---|---|---|---|
| CCOC(C#N)SO | 23.2 ± 0.6 | -30.3 ± 0.6 | [1,3] shift of a group |
| C=C.O=C/C=N/SO | 48.4 ± 0.6 | -4.7 ± 0.6 | loss of ethylene |
| C=C.OC=C=NSO | 69.1 ± 0.6 | 20.4 ± 0.6 | loss of ethylene |

C=P.C[Si](C)(Cl)CCCO

| product | barrier (kcal/mol) | reaction energy (kcal/mol) | kind |
|---|---|---|---|
| CPOCCC[Si](C)(C)Cl | 26.7 ± 0.7 | -35.9 ± 0.7 | addition |
| C[Si](C)(Cl)CCCOCP | 37.8 ± 0.7 | -13.7 ± 0.7 | addition |
| CPC[Si](C)(Cl)CCCO | 61.0 ± 0.7 | -28.7 ± 0.7 |  |
| CPC(CCO)[Si](C)(C)Cl | 68.2 ± 0.7 | -28.2 ± 0.7 | addition |

C=P.C[Si](C)(Cl)Cc1ccncc1

| product | barrier (kcal/mol) | reaction energy (kcal/mol) | kind |
|---|---|---|---|
| C[Si](C)(Cl)CC1=C[C@@H]2N=C[C@H]1CP2 | 16.0 ± 1.0 | -12.5 ± 0.9 | [4+2] cycloaddition |
| C[Si](C)(Cl)CC12C=CN(C=C1)CP2 | 30.2 ± 1.0 | 10.8 ± 0.9 | [4+2] cycloaddition |
| C=PC1CN=CC=C1C[Si](C)(C)Cl | 49.7 ± 1.0 | 4.8 ± 0.9 | addition |
| C[Si](C)(Cl)C(CP)c1ccncc1 | 81.2 ± 1.0 | -22.4 ± 0.9 | addition |